Calculated reactions, lowest barriers found (gas phase, electronic energies; relative to separate molecules; ±0.04 eV)

# BC(=C)C(C)F.Cl[C@]12O[C@@]1(Cl)S2
  C=C([BH2-]/[S+]=C(/Cl)C(=O)Cl)C(C)F   activation energy -0.04 eV, ΔE = -3.34 eV